Calculated reactions, lowest barriers found (gas phase, electronic energies; relative to separate molecules; products apart, ions in contact; closed-shell steps only)

From NC#CCc1ccco1
* N=C=C1CC12CC=CO2, ΔE 24 ± 1 kcal/mol, barrier 56 ± 1 kcal/mol
* NC#C[C@@H]1[C@H]2C=CO[C@@H]12, ΔE 25 ± 1 kcal/mol, barrier 72 ± 2 kcal/mol
* N=C=CCc1ccco1, ΔE -12 ± 1 kcal/mol, barrier 74 ± 1 kcal/mol
* C=C1C=CC(C#CN)O1, ΔE 13 ± 1 kcal/mol, barrier 81 ± 1 kcal/mol  ([1,5] shift of a group)
* NC#CCC=C=CC=O, ΔE 29 ± 1 kcal/mol, barrier 91 ± 1 kcal/mol


From CC[C@@H](C)[C@@H](CCl)[C@@H](C)N
* C=C[C@H](CCl)[C@H](C)CC.N, ΔE 15 ± 1 kcal/mol, barrier 74 ± 1 kcal/mol  (loss of ammonia)
* C/C=C(/CCl)C(C)CC.N, ΔE 12 ± 1 kcal/mol, barrier 76 ± 1 kcal/mol  (loss of ammonia)
* CC=N.CCC(C)CCCl, ΔE 15 ± 1 kcal/mol, barrier 99 ± 1 kcal/mol


From CCC1(O)C=COCC1
* C=C.CC/C(O)=C/C=O, ΔE 15 ± 1 kcal/mol, barrier 50 ± 1 kcal/mol  (retro-[4+2] cycloaddition)
* C=C.CC/C(O)=C\C=O, ΔE 24 ± 1 kcal/mol, barrier 58 ± 1 kcal/mol  (retro-[4+2] cycloaddition)
* CCC1=CCOC=C1.O, ΔE 14 ± 1 kcal/mol, barrier 67 ± 1 kcal/mol  (loss of water)
* C/C=C1/C=COCC1.O, ΔE 11 ± 1 kcal/mol, barrier 69 ± 1 kcal/mol  (loss of water)
* C=C.OC1=CCOCC1, ΔE 30 ± 1 kcal/mol, barrier 69 ± 1 kcal/mol  (loss of ethylene)
* CC[C@@]12CCOC[C@@H]1O2, ΔE 15 ± 1 kcal/mol, barrier 79 ± 1 kcal/mol
* C=CC(O)(/C=C\O)CC, ΔE 17 ± 1 kcal/mol, barrier 82 ± 1 kcal/mol
* CCC1=C=COCC1.O, ΔE 55 ± 1 kcal/mol, barrier 85 ± 1 kcal/mol  (loss of water)


From CC1CC(=S)P1.OC1=NN1
* C[C@@H]1C[C@](S)(N2NC2=O)P1, ΔE -36 ± 1 kcal/mol, barrier 10 ± 1 kcal/mol  (addition)
* CC1CC([S-])=P1.OC1N=[NH+]1, ΔE 18 ± 2 kcal/mol, barrier 31 ± 2 kcal/mol  (hydrogen transfer between molecules)


From C/N=C(\N)C=O.CNC#CCF
* CN=C=C(CF)C(O)/C(N)=N/C, ΔE -28 ± 1 kcal/mol, barrier 15 ± 1 kcal/mol  (addition)
* CNC(=N)C(O)C(=C=CF)NC, ΔE -26 ± 1 kcal/mol, barrier 27 ± 1 kcal/mol
* C/N=C(\N)COC(=C=CF)NC, ΔE -12 ± 1 kcal/mol, barrier 38 ± 1 kcal/mol  (addition)
* C/N=C\N.CN(C#CCF)C=O, ΔE -5 ± 1 kcal/mol, barrier 67 ± 1 kcal/mol


From CSC1(CN)C(=O)C1(C)C
* CSC(CN)=C(C)C.[C-]#[O+], ΔE -17 ± 1 kcal/mol, barrier 33 ± 1 kcal/mol  (retro-[2+1] cycloaddition)
* C=N.CSC1=C(O)C1(C)C, ΔE 42 ± 1 kcal/mol, barrier 51 ± 1 kcal/mol


From C=C([SiH2]C)C(C)OCF
* C/C=C(/C)[SiH2]C.O=CF, ΔE -2 ± 1 kcal/mol, barrier 43 ± 1 kcal/mol
* C=C([C@@H](C)OC)[Si@@H](C)F, ΔE -47 ± 1 kcal/mol, barrier 56 ± 1 kcal/mol
* C=CC(=C)[SiH2]C.OCF, ΔE 19 ± 1 kcal/mol, barrier 70 ± 1 kcal/mol
* C=C([SiH2]C)C(C)=O.CF, ΔE 6 ± 1 kcal/mol, barrier 90 ± 1 kcal/mol  (loss of fluoromethane)
* C=CC(C)OCF.C=[SiH2], ΔE 54 ± 1 kcal/mol, barrier 96 ± 1 kcal/mol


From [BH3-][O+]1CC1
* BOCC, ΔE -63 ± 1 kcal/mol, barrier 42 ± 1 kcal/mol
* C[O+]1[BH2-]C1, ΔE -16 ± 1 kcal/mol, barrier 83 ± 1 kcal/mol


From C#CCc1ccc(N)cc1
* NC1=CC2C=CC=C2C=C1, ΔE -3 ± 1 kcal/mol, barrier 67 ± 1 kcal/mol
* N[C@]12C=C[C@@]3(C=C1)CC3=C2, ΔE 58 ± 1 kcal/mol, barrier 67 ± 1 kcal/mol
* C#C[C@@H]1[C@H]2C=C(N)C=C[C@@H]12, ΔE 35 ± 1 kcal/mol, barrier 76 ± 2 kcal/mol
* C#CCC1=CCC(=N)C=C1, ΔE 26 ± 1 kcal/mol, barrier 81 ± 1 kcal/mol  ([1,3] hydrogen shift)
* C#CCC1=C[C@@H]2N[C@@H]2C=C1, ΔE 44 ± 1 kcal/mol, barrier 89 ± 2 kcal/mol


From CC(CCO)/N=N/O
* CC(CCO)NN=O, ΔE 2 ± 1 kcal/mol, barrier 35 ± 1 kcal/mol  ([1,3] hydrogen shift)
* C=CC(C)/N=N/O.O, ΔE 13 ± 1 kcal/mol, barrier 71 ± 1 kcal/mol  (loss of water)
* C/C(CCO)=N/NO, ΔE 13 ± 1 kcal/mol, barrier 76 ± 1 kcal/mol  ([1,3] hydrogen shift)
* C=O.CC(C)/N=N/O, ΔE 17 ± 1 kcal/mol, barrier 94 ± 1 kcal/mol  (loss of formaldehyde)


From C=[O+]COC(C)=O
* CC1=[O+]COCO1, ΔE -19 ± 1 kcal/mol, barrier 1 ± 1 kcal/mol  (ring closure (ring of 6))
* CC(=O)[O+]1COC1, ΔE 25 ± 1 kcal/mol, barrier 32 ± 1 kcal/mol  (ring closure (ring of 4))
* C=[O+]C(C)=O.[CH]O, ΔE 71 ± 1 kcal/mol, barrier 98 ± 1 kcal/mol


From CCS/C=C(\Cl)NN
* C=C.NNC(Cl)C=S, ΔE 25 ± 1 kcal/mol, barrier 53 ± 1 kcal/mol  (loss of ethylene)
* CCSC/C(Cl)=[NH+]/[NH-], ΔE 11 ± 1 kcal/mol, barrier 74 ± 1 kcal/mol  ([1,4] hydrogen shift)